Calculated reactions, lowest barriers found (gas phase, electronic energies; reactants and products apart; closed-shell steps only; from a machine-learned potential)

Start: CC/C(O)=C(\C)C(C)(C)CC
* CC.CCC(=O)C(C)=C(C)C, Ea = 2.50 ± 0.02 eV, ΔE +0.24 ± 0.02 eV  (loss of ethane)
* C.CCC(=O)/C(C)=C(/C)CC, Ea = 2.51 ± 0.02 eV, ΔE +0.14 ± 0.02 eV  (loss of methane)


Start: CCC(C)=C=C=CCOC
* C=CC=C=C(C)CC.C=O, Ea = 2.17 ± 0.02 eV, ΔE +0.02 ± 0.02 eV  (loss of formaldehyde)
* C=C(C#CCCOC)CC, Ea = 2.75 ± 0.02 eV, ΔE -0.35 ± 0.02 eV  ([1,5] hydrogen shift)
* COCCC#CC1(C)CC1, Ea = 3.39 ± 0.02 eV, ΔE -0.01 ± 0.02 eV


Start: C=C(C)CPC.C=C(O)BCC
* C=C(CPC)C[BH-](CC)C(C)=[OH+], Ea = 0.64 ± 0.04 eV, ΔE -0.24 ± 0.04 eV  (addition)
* CC[BH-]1C(=[OH+])CCC1(C)CPC, Ea = 1.38 ± 0.04 eV, ΔE -0.61 ± 0.04 eV  ([3+2] cycloaddition)
* C=C(BCC)OCC(C)CPC, Ea = 2.68 ± 0.04 eV, ΔE -0.52 ± 0.04 eV  (addition)


Start: CC=C=C=C(C)C1(Cl)OCS1
* CC=C=C1SCOC(Cl)=C1C, Ea = 1.35 ± 0.09 eV, ΔE -1.27 ± 0.03 eV  ([1,3] shift of a group)
* C=O.CC=C=C=C(C)C(=S)Cl, Ea = 1.81 ± 0.04 eV, ΔE +0.21 ± 0.03 eV  (retro-[2+2] cycloaddition)


Start: CN1OC12CC(=N)O2
* CN1CC(=N)OC1=O, Ea = 1.67 ± 0.09 eV, ΔE -3.58 ± 0.02 eV
* C=C1ON1C.N=C=O, Ea = 1.82 ± 0.03 eV, ΔE +0.35 ± 0.02 eV  (retro-[2+2] cycloaddition)
* C=NC1(O)CC(=N)O1, Ea = 1.89 ± 0.09 eV, ΔE -1.92 ± 0.02 eV
* C=C=N.CN1OC1=O, Ea = 1.97 ± 0.02 eV, ΔE +0.89 ± 0.02 eV  (retro-[2+2] cycloaddition)
* CN1OC1(C)OC#N, Ea = 3.98 ± 0.02 eV, ΔE +0.17 ± 0.02 eV


Start: CNCC(=N)F
* CNCC#N.F, Ea = 2.13 ± 0.02 eV, ΔE +0.20 ± 0.02 eV  (loss of hydrogen fluoride)
* C=C(N)F.C=N, Ea = 2.72 ± 0.02 eV, ΔE +1.09 ± 0.02 eV
* CNC=C=N.F, Ea = 2.84 ± 0.02 eV, ΔE +1.43 ± 0.02 eV  (loss of hydrogen fluoride)
* CN1CC1(N)F, Ea = 2.90 ± 0.02 eV, ΔE +0.74 ± 0.02 eV
* CN/C=C(/N)F, Ea = 3.17 ± 0.02 eV, ΔE +0.37 ± 0.02 eV  ([1,3] hydrogen shift)
* F.N=C1CNC1, Ea = 3.74 ± 0.02 eV, ΔE +1.14 ± 0.02 eV  (loss of hydrogen fluoride)
* FC1CNCN1, Ea = 3.75 ± 0.02 eV, ΔE -0.16 ± 0.02 eV